Calculated reactions, lowest barriers found (gas phase, electronic energies)

Reactant: CSC1=CCN1O
Product: C=C/C(=N/O)SC
Barrier: 75 ± 2 kJ/mol
Reaction energy: -100 ± 2 kJ/mol

Reactant: CSC1=CCN1O
Product: CSC1=NCC1O
Barrier: 205 ± 9 kJ/mol
Reaction energy: -175 ± 2 kJ/mol

Reactant: CSC1=CCN1O
Product: C[S+]=C=CC[N-]O
Barrier: 236 ± 9 kJ/mol
Reaction energy: +176 ± 9 kJ/mol

Reactant: CSC1=CCN1O
Product: CS[C@]1(O)[C@@H]2CN21
Barrier: 240 ± 9 kJ/mol
Reaction energy: -76 ± 2 kJ/mol